Computed reactions and their energies (gas phase, no zero-point energy; products apart; closed-shell steps only; machine-learned potential, ±3 kJ/mol)

**C=C1OP[C@]2(P)C[C@@]1(F)C2**

| product | reaction energy (kJ/mol) | kind |
|---|---|---|
| CC1=[O+][P-][C@]2(P)C[C@@]1(F)C2 | 103 | [1,4] hydrogen shift |
| C=C1OPC(=P)CC1(C)F | -27 |  |
| C=C(OP)C1(F)CC(=P)C1 | 95 |  |
| C#C[C@]1(F)C[C@](P)(PO)C1 | 115 |  |
| C=C[C@]1(F)C[C@](P)(P=O)C1 | 16 |  |
| C=C1OPC2(P)C=C1C2.F | 222 | loss of hydrogen fluoride |